[1,2] hydrogen shift, calculated barrier (gas phase, no zero-point energy; relative to separate molecules; closed-shell steps only; machine-learned potential, ±0.7 kcal/mol)

barrier in kcal/mol
C/C(=C/F)CS.CCP(S)CS>>C/C(=C/F)CS.CC[PH](=S)CS  48.0
C/C(=N\O)C(Br)C(C)C>>C/C(=[NH+]\[O-])C(Br)C(C)C  57.9
B1C=C=CN=C1>>B1[C]NC=C=C1  64.3
O=c1occ(F)o1>>O=C1O[C]C(F)O1  65.6
CC(=O)/C(C)=C1/CN=CO1>>C/C([O-])=C(/C)c1c[nH+]co1  70.5
COC(C)(C)OCN(C)C>>[CH2-][OH+]C(C)(C)OCN(C)C  91.9